Calculated relative energies of isomers, kcal/mol (gas phase, electronic energies; best shapes found; machine-learned potential, ±0.6 kcal/mol)

| isomer | energy |
|---|---|
| C/N=C/NCC(C)OC(C)=O | 0.0 |
| CN/C=N\CC(C)OC(C)=O | 4.6 |
| C[C@@H]1CN=CN(C)[C@](C)(O)O1 | 16.6 |
| C=CC/N=C\N(C)C(C)(O)O | 31.3 |

| isomer | energy |
|---|---|
| NC1=CC[N+]([SiH2][O-])=C1O | 0.0 |
| NC1=C2O[SiH2]ON2CC1 | 22.7 |
| [NH2+]=C1C([O-])=NCC1O[SiH3] | 35.2 |
| NC1=CCN(O[SiH3])C1=O | 37.8 |
| NC1=C(O[SiH3])[N+]([O-])=CC1 | 54.6 |